Calculated reaction energies (gas phase, electronic energies; products apart; closed-shell steps only; from a machine-learned potential, ±3 kJ/mol)

{
  "reactant": "C#CCCOC(=N)CS(C)=O",
  "reactions_kj_mol": [
    {
      "product": "C#CCCOC(=N)C[S+]([CH2-])O",
      "reaction_energy": 125,
      "type": "[1,3] hydrogen shift"
    },
    {
      "product": "C#CCCOC#N.[CH2-][S+](C)O",
      "reaction_energy": 231
    }
  ]
}

{
  "reactant": "N=C(CC1CO1)OCOC(F)(F)F",
  "reactions_kj_mol": [
    {
      "product": "C=C(NCC=O)OCOC(F)(F)F",
      "reaction_energy": -7
    },
    {
      "product": "C=O.N=C(CC1CO1)OC(F)(F)F",
      "reaction_energy": 85,
      "type": "loss of formaldehyde"
    },
    {
      "product": "N#CCC1CO1.OCOC(F)(F)F",
      "reaction_energy": 37
    },
    {
      "product": "N=C(CCC=O)OCOC(F)(F)F",
      "reaction_energy": -94
    },
    {
      "product": "N=C(/C=C/CO)OCOC(F)(F)F",
      "reaction_energy": -49
    },
    {
      "product": "C=O.O=C(CC1CO1)NC(F)(F)F",
      "reaction_energy": 20,
      "type": "loss of formaldehyde"
    }
  ]
}

{
  "reactant": "C#CC1(C(C)S)CC1",
  "reactions_kj_mol": [
    {
      "product": "C=C=C1CC1.CC=S",
      "reaction_energy": 142
    },
    {
      "product": "C=C=C1CC1.C=CS",
      "reaction_energy": 153
    },
    {
      "product": "C=C1SC(C)C12CC2",
      "reaction_energy": -73
    },
    {
      "product": "C.C#CC1(C=S)CC1",
      "reaction_energy": 78,
      "type": "loss of methane"
    }
  ]
}

{
  "reactant": "C=C(C[SiH3])N(C)OC",
  "reactions_kj_mol": [
    {
      "product": "C/N=C(\\C)C[SiH3].C=O",
      "reaction_energy": -106,
      "type": "loss of formaldehyde"
    },
    {
      "product": "C=NC(=C)C[SiH3].CO",
      "reaction_energy": -68,
      "type": "loss of methanol"
    },
    {
      "product": "C.C=C1C[SiH2]ON1C",
      "reaction_energy": -135,
      "type": "loss of methane"
    }
  ]
}

{
  "reactant": "N=C(CC(F)(F)F)OC[SiH3]",
  "reactions_kj_mol": [
    {
      "product": "FC(F)(F)CC1N[SiH2]CO1",
      "reaction_energy": -78
    },
    {
      "product": "O=C(CC(F)(F)F)NC[SiH3]",
      "reaction_energy": -79,
      "type": "[1,3] shift of a group"
    },
    {
      "product": "N/C(=C\\C(F)(F)F)OC[SiH3]",
      "reaction_energy": 37,
      "type": "[1,3] hydrogen shift"
    },
    {
      "product": "N#CCC(F)(F)F.OC[SiH3]",
      "reaction_energy": 69
    },
    {
      "product": "F.N=C(C=C(F)F)OC[SiH3]",
      "reaction_energy": 125,
      "type": "loss of hydrogen fluoride"
    },
    {
      "product": "N=C=CC(F)(F)F.OC[SiH3]",
      "reaction_energy": 171
    },
    {
      "product": "C=[SiH2].N=C(O)CC(F)(F)F",
      "reaction_energy": 120
    },
    {
      "product": "CC(F)(F)F.N#COC[SiH3]",
      "reaction_energy": 102
    }
  ]
}

{
  "reactant": "CC(C)(C)CC(=N)OCCF",
  "reactions_kj_mol": [
    {
      "product": "CC(C)(C)CC#N.OCCF",
      "reaction_energy": 37
    },
    {
      "product": "C=COC(=N)CC(C)(C)C.F",
      "reaction_energy": 51,
      "type": "loss of hydrogen fluoride"
    },
    {
      "product": "C=O.CC(C)(C)CC(=N)CF",
      "reaction_energy": 107,
      "type": "loss of formaldehyde"
    },
    {
      "product": "CC(C)(C)C.N#COCCF",
      "reaction_energy": 121
    },
    {
      "product": "CC(C)(C)C(C=N)OCCF",
      "reaction_energy": 71
    }
  ]
}